[R]C=CC with hydroxylamine (addition): computed barriers for 7 substituents R (electronic energies, gas phase; relative to separate molecules; closed-shell steps only; lowest routes found; from a machine-learned potential)

R = dimethylamino: C/C=C/N(C)C.NO → CCC(ON)N(C)C

R,barrier / kcal/mol,reaction energy / kcal/mol
chloromethyl,55.1 ± 0.5,-17.8 ± 0.5
dimethylamino,36.4 ± 0.6,-16.7 ± 0.6
2-hydroxyethyl,51.6 ± 0.6,-16.8 ± 0.6
cyclopropyl,49.8 ± 0.6,-16.2 ± 0.6
H,52.1 ± 0.4,-16.0 ± 0.3
acetyl,49.4 ± 0.7,-14.2 ± 0.6
4-fluorophenyl,48.3 ± 0.8,-15.1 ± 0.8